Lowest calculated barriers found (gas phase, no zero-point energy; from a machine-learned potential, ±0.6 kcal/mol)

Start: CC1=NC(O)=C(C)OC1
1. C=C(C)/N=C(/O)C(C)=O; reaction energy -1.9 kcal/mol, barrier 28.2 kcal/mol
2. CC1=[NH+]C([O-])=C(C)OC1; reaction energy 24.1 kcal/mol, barrier 45.5 kcal/mol
3. C[C@H]1N=C(O)[C@@]2(C)O[C@@H]12; reaction energy 1.9 kcal/mol, barrier 71.6 kcal/mol
4. C=C1COC(C)=C(O)N1; reaction energy 9.1 kcal/mol, barrier 72.4 kcal/mol
5. CC1=C[OH+]C(C)=C(O)[N-]1; reaction energy 58.6 kcal/mol, barrier 82.4 kcal/mol
6. C=C=C(O)/N=C(/C)CO; reaction energy 35.5 kcal/mol, barrier 86.0 kcal/mol